Easiest reactions found, calculated (electronic energies, gas phase; products apart, ions in contact; closed-shell steps only; machine-learned potential)

C=C(N)CN(C)C(C)[SiH2]C

| product | barrier (kJ/mol) | reaction energy (kJ/mol) | kind |
|---|---|---|---|
| C[SiH2]C(C)N(C)CC(C)=N | 283 ± 3 | -11 ± 3 | [1,3] hydrogen shift |
| C=C(N)CN(C)[SiH2]C(C)C | 319 ± 3 | -66 ± 3 |  |
| C[SiH2][C@H]1C[C@](C)(N)CN1C | 350 ± 9 | -58 ± 3 |  |
| CC1[SiH2]CC[C-]([NH3+])CN1C | 372 ± 3 | 249 ± 3 |  |

CC(=O)/[NH+]=C\NCN

| product | barrier (kJ/mol) | reaction energy (kJ/mol) | kind |
|---|---|---|---|
| CC(=O)N/C=N/C[NH3+] | 132 ± 2 | 56 ± 2 | [1,3] hydrogen shift |
| C#N.C=[NH2+].CC(=N)O | 222 ± 2 | 156 ± 2 |  |
| C=C(O)/[NH+]=C\NCN | 313 ± 3 | 79 ± 2 | [1,3] hydrogen shift |
| C.NCN/C=N\C#[O+] | 353 ± 2 | 141 ± 2 | loss of methane |

CCC(BN)=C=O

| product | barrier (kJ/mol) | reaction energy (kJ/mol) | kind |
|---|---|---|---|
| NBC1(C=O)CC1 | 280 ± 9 | 42 ± 2 |  |
| CCC1BNC1=O | 287 ± 2 | 26 ± 2 |  |
| C=C.NBC#CO | 295 ± 2 | 240 ± 2 | loss of ethylene |
| B=N.CCC#CO | 298 ± 2 | 316 ± 2 |  |
| NBC1=C(O)CC1 | 380 ± 2 | 81 ± 2 |  |
| C=C.NBC=C=O | 385 ± 2 | 102 ± 2 | loss of ethylene |